Easiest reactions found, calculated (gas phase, no zero-point energy; products apart; closed-shell steps only; machine-learned potential)

**C=C=CCc1ccc(C#N)cc1**

| product | barrier (kcal/mol) | reaction energy (kcal/mol) |
|---|---|---|
| C=C1[C@@H]2C=C3C[C@H]1[C@@H]3C=C2C#N | 75.7 ± 0.9 | 51.1 ± 0.8 |

**C=C=CCN(C)C**

| product | barrier (kcal/mol) | reaction energy (kcal/mol) |
|---|---|---|
| C#C[CH-]C[NH+](C)C | 51.8 ± 0.5 | 47.4 ± 0.5 |
| C=C=[C-]C[NH+](C)C | 58.2 ± 0.5 | 50.0 ± 0.5 |

**C=CC=C=CCS(C)=O**

| product | barrier (kcal/mol) | reaction energy (kcal/mol) |
|---|---|---|
| C=C/C=C(/C=C)OSC | 22.3 ± 0.7 | -12.8 ± 0.6 |
| C=CC=[C-]/C=C/[S+](C)O | 49.6 ± 0.6 | 24.7 ± 0.6 |
| C/C=C\C#CCS(C)=O | 50.9 ± 0.6 | -2.4 ± 0.6 |
| C=CC=C=CC[S+]([CH2-])O | 52.8 ± 0.6 | 28.7 ± 0.6 |
| C/C=C\C1=CC1S(C)=O | 60.9 ± 0.7 | 16.2 ± 0.6 |

**C[Si](C)(C)CC=C=CCN**

| product | barrier (kcal/mol) | reaction energy (kcal/mol) |
|---|---|---|
| C#CCC[Si](C)(C)C.C=N | 53.0 ± 0.7 | 25.8 ± 0.7 |
| C=C/[C-]=C\C[NH2+][Si](C)(C)C | 53.3 ± 0.8 | 45.0 ± 0.8 |
| C[Si](C)(C)C/C=C\C=C\N | 61.9 ± 0.7 | -20.1 ± 0.7 |
| C[Si](C)(C)CC1=CCCN1 | 76.1 ± 0.7 | -28.8 ± 0.7 |
| C=C=CC[Si](C)(C)C.C=N | 77.2 ± 0.8 | 23.5 ± 0.7 |

**CC(=O)CCC=C=CB(O)O**

| product | barrier (kcal/mol) | reaction energy (kcal/mol) |
|---|---|---|
| CC(=O)[C@@H]1C[C@H]1/C=C\B(O)O | 50.9 ± 0.8 | -0.8 ± 0.8 |
| CC(=O)[C@@H]1C[C@H]1/C=C/B(O)O | 57.5 ± 2.1 | -3.2 ± 0.8 |
| C#CCB(O)O.C=CC(C)=O | 59.4 ± 0.8 | 30.6 ± 0.8 |

**C#CCC=C=CCP(C)C**

| product | barrier (kcal/mol) | reaction energy (kcal/mol) |
|---|---|---|
| C#CC/C=C\C=C.C=PC | 45.3 ± 0.7 | 18.3 ± 0.7 |

**NC(=O)C=C=CCc1ccc(Cl)cc1**

| product | barrier (kcal/mol) | reaction energy (kcal/mol) |
|---|---|---|
| NC(=O)/C=C\C=C\c1ccc(Cl)cc1 | 61.4 ± 1.0 | -17.3 ± 1.0 |
| C=C=CCc1ccc(Cl)cc1.N=C=O | 77.0 ± 1.0 | 19.4 ± 1.0 |

**CC=C=CCCl**

| product | barrier (kcal/mol) | reaction energy (kcal/mol) |
|---|---|---|
| C=C/C(Cl)=C/C | 48.4 ± 0.4 | -16.1 ± 0.4 |
| C=CC#CC.Cl | 49.0 ± 0.4 | 14.2 ± 0.4 |
| C=C=C=CC.Cl | 63.4 ± 0.4 | 24.8 ± 0.4 |
| C/C=C\C=C\Cl | 66.0 ± 0.4 | -14.1 ± 0.4 |
| C=C/C=C/CCl | 71.7 ± 0.4 | -13.6 ± 0.4 |

**CN(C)CC=C=CS(C)(=O)=O**

| product | barrier (kcal/mol) | reaction energy (kcal/mol) |
|---|---|---|
| CN(C)CC#CC=S(C)(=O)O | 57.3 ± 0.8 | 38.2 ± 0.8 |
| C=S(=O)(O)C=C=CCN(C)C | 65.2 ± 0.8 | 47.1 ± 0.8 |
| C[N+]1(C)CC=CC1=S(C)(=O)[O-] | 66.6 ± 0.8 | 3.2 ± 0.8 |
| CN(C)CC1C=C=S(C)(=O)O1 | 97.2 ± 0.8 | 31.7 ± 0.8 |

**CC=C=CSC**

| product | barrier (kcal/mol) | reaction energy (kcal/mol) |
|---|---|---|
| C=[S+][CH-]/C=C/C | 42.7 ± 0.4 | 16.6 ± 0.4 |
| C#CCC.C=S | 47.0 ± 0.5 | 29.1 ± 0.4 |
| C#CC(C)SC | 60.3 ± 0.5 | 3.7 ± 0.4 |
| C=C/C=C/SC | 70.6 ± 0.4 | -14.1 ± 0.4 |
| C/C=C(\C)C=S | 73.5 ± 0.4 | -19.9 ± 0.4 |
| C/C=C(/C)C=S | 73.6 ± 0.4 | -18.4 ± 0.4 |
| C.CC#CC=S | 79.5 ± 0.4 | 17.0 ± 0.4 |
| CC1C=CSC1 | 95.8 ± 0.4 | -30.3 ± 0.4 |

**FC(F)CC=C=COC(F)(F)F**

| product | barrier (kcal/mol) | reaction energy (kcal/mol) |
|---|---|---|
| F.F/C=C/C=C=COC(F)(F)F | 68.0 ± 0.8 | 18.7 ± 0.8 |
| C#C/C=C/C(F)F.OC(F)(F)F | 68.8 ± 0.9 | 11.5 ± 0.8 |
| C#CCOC(F)(F)F.C=C(F)F | 69.4 ± 0.8 | 30.4 ± 0.8 |
| O=C/C(=C\CC(F)F)C(F)(F)F | 82.0 ± 0.9 | -24.5 ± 0.8 |
| FCC(F)C=C=COC(F)(F)F | 100.2 ± 0.8 | 10.4 ± 0.8 |

**CC(=O)NCC=C=CC(F)(F)F**

| product | barrier (kcal/mol) | reaction energy (kcal/mol) |
|---|---|---|
| C#CCC(F)(F)F.C=NC(C)=O | 58.5 ± 0.8 | 33.2 ± 0.8 |
| C=C1NCC(/C=C/C(F)(F)F)O1 | 61.3 ± 0.9 | 3.7 ± 0.8 |
| CC(=O)NCC#CC=C(F)F.F | 77.3 ± 0.9 | 27.6 ± 0.8 |
| C.O=C=NCC=C=CC(F)(F)F | 86.9 ± 0.8 | 18.2 ± 0.8 |
| C=C=CC(F)(F)F.C=NC(C)=O | 99.7 ± 0.8 | 33.9 ± 0.8 |